Loss of hydrogen chloride: 4 computed examples (gas phase, electronic energies; products apart; closed-shell steps only; ±0.02 eV)

(barrier, reaction energy; eV)
C/C=C(CCl)/C(P)=C/N → C=CC(=C)/C(P)=C/N.Cl: 2.01, 0.74
C=C(CN)C(=O)Cl → C=C1CNC1=O.Cl: 1.27, 0.71
NC(F)(F)CCCCl → Cl.FC1(F)CCCN1: 2.64, 0.40
CC(S)COC(=S)Cl → Cl.S=C1CC(S)CO1: 3.09, -0.01